Loss of hydrogen chloride, calculated reaction energy and barrier (gas phase, electronic energies; products apart; closed-shell steps only; from a machine-learned potential)

(reaction energy, barrier; kJ/mol)
COCOC(C)(N)Cl | C=C(N)OCOC.Cl | 81 ± 2 | 95 ± 2
C/C=C(\CCl)C(C)(N)ON | C=CC(=C)C(C)(N)ON.Cl | 81 ± 3 | 200 ± 3
O=C(Cl)C1CC1 | Cl.O=C=C1CC1 | 172 ± 2 | 203 ± 2
CCC(C)(Cl)/C=N/C | C=C(/C=N/C)CC.Cl | 70 ± 2 | 210 ± 2
CCC(C)(Cl)/C=N/C | C/C=C(C)/C=N/C.Cl | 69 ± 2 | 210 ± 2
C=C/C(C)=C(\Cl)C(C)Cl | C=CC(=C)/C(Cl)=C\C.Cl | 78 ± 3 | 215 ± 3
N[C@H]1CC(=O)[C@@H](Cl)C[SiH2]1 | Cl.NC1CC(=O)C=C[SiH2]1 | 58 ± 3 | 235 ± 3
CC(N)(OCCCl)OON | C=COC(C)(N)OON.Cl | 81 ± 3 | 273 ± 3
C=N[BH-](/[NH+]=C(/Cl)CF)C(C)=O | C=N[BH-]([N+]#CCF)C(C)=O.Cl | 99 ± 3 | 275 ± 3
O=C(Cl)C1CC1 | Cl.O=C1[C@@H]2C[C@H]12 | 197 ± 2 | 287 ± 2
C[SiH2]C1(Cl)CCC1 | C[SiH]=C1CCC1.Cl | 176 ± 2 | 292 ± 9
O=C(CCl)C1CC1 | Cl.O=C1C[C@H]2C[C@@H]12 | 88 ± 2 | 381 ± 2